Lowest calculated barriers found (gas phase, no zero-point energy; reactants and products apart; closed-shell steps only)

From CC(=O)CC(O)C=O

| product | reaction energy (kcal/mol) | barrier (kcal/mol) | kind |
|---|---|---|---|
| CC1=C[C@H](O)[C@H](O)O1 | 2.7 ± 0.3 | 46.1 ± 0.3 |  |
| C=C1C[C@H](O)[C@H](O)O1 | 5.7 ± 0.3 | 50.0 ± 0.3 |  |
| C[C@]1(O)C[C@@H](C=O)O1 | 15.0 ± 0.3 | 56.5 ± 0.3 |  |
| CC(=O)C[C@H]1O[C@H]1O | 18.5 ± 0.3 | 58.1 ± 0.3 |  |
| C=C(O)CC(O)C=O | 12.0 ± 0.3 | 69.6 ± 0.4 | [1,3] hydrogen shift |
| CC(=O)C/C(O)=C\O | 7.9 ± 0.3 | 74.5 ± 0.3 | [1,3] hydrogen shift |
| O=C1C[C@H](O)[C@H](O)C1 | -6.0 ± 0.3 | 79.2 ± 0.3 |  |
| C=O.CC(=O)CC=O | 24.5 ± 0.3 | 107.1 ± 0.3 | loss of formaldehyde |

---

From C=NC(=C)C1=CNC1F

| product | reaction energy (kcal/mol) | barrier (kcal/mol) | kind |
|---|---|---|---|
| C=NC(=C)/C(C=N)=C\F | -11.4 ± 0.6 | 25.7 ± 0.6 | ring opening |
| C=NC(=C)/C(C=N)=C/F | -12.8 ± 0.6 | 36.3 ± 0.6 | ring opening |
| FC1NC=C1C1=NCC1 | 3.1 ± 0.6 | 38.6 ± 0.6 | ring closure (ring of 4) |
| C=NC1=C2[C@H](F)N[C@H]2C1 | 28.7 ± 0.6 | 52.8 ± 0.6 | ring closure (ring of 4) |
| C=NC1=C2[C@@H](C1)N[C@H]2F | 28.7 ± 0.6 | 56.6 ± 0.6 | ring closure (ring of 4) |
| C=NC(=C)C1=CN=C1.F | 41.4 ± 0.6 | 69.5 ± 0.6 | loss of hydrogen fluoride |
| C=NC(=C)[C@]12CN1[C@@H]2F | 15.8 ± 0.6 | 70.6 ± 2.1 |  |

---

From CCC(=O)CC(C)(C)CC

| product | reaction energy (kcal/mol) | barrier (kcal/mol) | kind |
|---|---|---|---|
| C=C(O)CC.CC=C(C)C | 32.2 ± 0.4 | 60.7 ± 0.4 |  |
| C=C(C)CC.C=C(O)CC | 33.2 ± 0.4 | 63.2 ± 0.4 |  |
| C=C.CCC(C)(C)CC=O | 33.0 ± 0.4 | 85.4 ± 0.4 | loss of ethylene |

---

From BC(C)=C=C=C.C#CCSN=C

| product | reaction energy (kcal/mol) | barrier (kcal/mol) | kind |
|---|---|---|---|
| C=NSCC1=CBC(C)C#CC1 | -55.0 ± 0.8 | 23.4 ± 0.8 |  |
| BC1(C)C#CCC=C1CSN=C | -22.1 ± 0.8 | 26.8 ± 0.8 | [4+2] cycloaddition |
| BC(C)(C#CC)/C=N\SCC#C | -28.3 ± 0.8 | 45.8 ± 0.8 | addition |